Calculated relative energies of isomers, kJ/mol (gas phase, electronic energies; best shapes found; machine-learned potential, ±2 kJ/mol)

isomer,energy
C/C=C1\CC(=O)OO1,0
Cc1ccc(OO)o1,44
CC#CCC(=O)OO,90
CC1=CC1C(=O)OO,144
CC1=C=CC(OO)O1,320

isomer,energy
CN1BOCCC1(C)C,0
CCC(C)(C)N(C)B=O,6
C=CC(C)(C)N(C)BO,53
CNBOCC=C(C)C,68
CN=BOCCC(C)C,120
BN(C)C(C)(C)CC=O,201

isomer,energy
C/C=C(\CF)C(=O)O,0
CC(O)C(=C=O)CF,101
CC1OC(O)=C1CF,155

isomer,energy
BrC1C=CC=CC1,0
BrC1C=CCC=C1,2
C=C1C=CC(Br)C1,10
BrC1=CCCC=C1,12
CC1C=CC(Br)=C1,19
BrC1=C[C@H]2C[C@H]2C1,58
C=C/C=C\C(=C)Br,94

isomer,energy
C[C@H]1CC[C@@H](C=O)C1=O,0
CC1CCC(C=O)=CO1,31
C=CCCC(C=O)C=O,114

isomer,energy
CCCC(C)(N)OCC,0
CCCC(N)COCC,30
CCCC(CN)OCC,32

isomer,energy
C[C@H]1N[C@H](C)C(=O)O1,0
CC(=O)NC(C)C=O,7
CC(=O)N/C(C)=C\O,22
CC1=N[C@H](C)[C@H](O)O1,30
CC(=O)N/C(C)=C/O,48
C/C(O)=N/C(C)C=O,66
C=C1N[C@H](C)[C@H](O)O1,93

isomer,energy
C/N=C/N(C)CC(=O)O,0
CNC(=O)N(C)CC=O,7
CNC1OC(=O)CN1C,8
CNC1OC(O)=CN1C,133
C=NC(NC)OC(=C)O,166

isomer,energy
O=CNCCCCl,0
O[C@H]1NCC[C@@H]1Cl,31
NCCC(Cl)C=O,65
NCC/C(Cl)=C\O,87

isomer,energy
CCC(C)(C=O)CO,0
CC(CO)CCC=O,2
C[C@]1(CO)CC[C@H]1O,48